Calculated reactions, lowest barriers found (electronic energies, gas phase; reactants and products apart; closed-shell steps only; from a machine-learned potential, ±0.8 kcal/mol)

{"reactant": "CCC=C=S.O=c1oscc1O", "reactions_kcal_mol": [{"product": "CCCC(=S)C1SOC(=O)C1=O", "barrier": 26.2, "reaction_energy": -18.3, "type": "addition"}, {"product": "CC/C=C\\SC1SOC(=O)C1=O", "barrier": 30.6, "reaction_energy": -13.6, "type": "addition"}, {"product": "CCC#CSC1(O)OSC=C1O", "barrier": 33.2, "reaction_energy": 18.4, "type": "addition"}, {"product": "C/C=C/C(=S)C1(O)OSC=C1O", "barrier": 48.7, "reaction_energy": -2.4, "type": "addition"}]}

{"reactant": "C=C(N)PF.CSC(C)[SiH3]", "reactions_kcal_mol": [{"product": "CS[C@H](C)[SiH2]C[C@H](N)PF", "barrier": 46.0, "reaction_energy": -25.8, "type": "addition"}, {"product": "C=C(N[SiH2]C(C)SC)PF.[H][H]", "barrier": 46.3, "reaction_energy": -9.4}, {"product": "C=C(N[SiH3])PF.CCSC", "barrier": 52.2, "reaction_energy": -13.9}, {"product": "CS[C@](N)(C[C@@H](C)[SiH3])PF", "barrier": 66.1, "reaction_energy": -16.8}]}

{"reactant": "N#C[C@H]1CC[C@H](C(F)(F)F)C1=O", "reactions_kcal_mol": [{"product": "F.N#CC1CCC(=C(F)F)C1=O", "barrier": 71.9, "reaction_energy": 26.8, "type": "loss of hydrogen fluoride"}, {"product": "N#CC1=C(O)C(C(F)(F)F)CC1", "barrier": 72.6, "reaction_energy": 1.0, "type": "[1,3] hydrogen shift"}, {"product": "N#CC1CCC(C(F)(F)F)=C1O", "barrier": 74.8, "reaction_energy": 6.1, "type": "[1,3] hydrogen shift"}, {"product": "N=C=CCCC(=C=O)C(F)(F)F", "barrier": 78.9, "reaction_energy": 45.6}, {"product": "N#CC(=C=O)CCCC(F)(F)F", "barrier": 85.0, "reaction_energy": 16.1}, {"product": "C=CC(C(=O)C=C=N)C(F)(F)F", "barrier": 85.9, "reaction_energy": 36.8}, {"product": "N#CCCCC(=C=O)C(F)(F)F", "barrier": 89.6, "reaction_energy": 18.9}]}

{"reactant": "C=C(N)CP.Nc1[nH]osoc1Cl", "reactions_kcal_mol": [{"product": "C[C@](N)(CP)[C@]1(Cl)OSONC1=N", "barrier": 23.9, "reaction_energy": -30.5, "type": "addition"}, {"product": "N=C1NOSO[C@]1(Cl)C[C@H](N)CP", "barrier": 33.6, "reaction_energy": -25.1, "type": "addition"}]}